Lowest calculated barriers found (gas phase, electronic energies; reactants and products apart; closed-shell steps only; machine-learned potential)

From O=C=C(Cl)C=O
1. O=C=CC(=O)Cl; reaction energy -82 ± 2 kJ/mol   Ea = 251 ± 9 kJ/mol
2. O=C=CCl.[C-]#[O+]; reaction energy 23 ± 2 kJ/mol   Ea = 272 ± 2 kJ/mol  (loss of carbon monoxide)
3. O=C=C(Cl)[C]O; reaction energy 178 ± 2 kJ/mol   Ea = 334 ± 2 kJ/mol  ([1,2] hydrogen shift)
4. Cl.O=C=C=C=O; reaction energy -19 ± 2 kJ/mol   Ea = 350 ± 9 kJ/mol  (loss of hydrogen chloride)

From C=C=CBr.CC(CF)N=O
1. C/C(CF)=N/O/C(C)=C/Br; reaction energy -211 ± 3 kJ/mol   Ea = 121 ± 3 kJ/mol  (addition)
2. CC(CF)NOCC#CBr; reaction energy -49 ± 3 kJ/mol   Ea = 127 ± 3 kJ/mol  (addition)